[1,3] hydrogen shift, calculated (electronic energies, gas phase; closed-shell steps only; from a machine-learned potential)

(barrier, reaction energy; kcal/mol)
C=C/C(C)=C(\S)NBr → C=C/C(C)=C(\[S-])[NH2+]Br: 32.0 ± 0.6, 23.5 ± 2.1
CCN1CNC(=S)OC1 → CCN1CN=C(S)OC1: 39.4 ± 0.6, 10.6 ± 0.6
B/C(CC)=N\N → BC(CC)N=N: 42.0 ± 0.4, 8.2 ± 0.4
NC(=O)CC1C=C1 → N=C(O)CC1C=C1: 45.2 ± 0.5, 10.1 ± 0.5
C/N=C1\C=CC(C)N1 → CNC1=NC(C)C=C1: 50.0 ± 0.6, -4.5 ± 0.6
CC/C([SiH3])=C/NN → CCC([SiH3])/C=N/N: 55.0 ± 0.5, -6.8 ± 0.5
C=C(O)C#CCN → CC(=O)C#CCN: 59.8 ± 0.5, -10.1 ± 0.5
C=C(C)C(NC)C(C)=S → C=C(C)/C(NC)=C(/C)S: 60.1 ± 0.6, 1.0 ± 0.6
N#CCCC(=S)Br → N#CC/C=C(/S)Br: 60.5 ± 0.5, 6.0 ± 0.5
C[C@H]1C=CN=C([C@H](C)C#N)C1 → C/C(C#N)=C1/CC(C)C=CN1: 60.8 ± 0.8, -5.1 ± 0.8
C[SiH2]C/C(C#N)=C(/C)O → C[SiH2]CC(C#N)C(C)=O: 63.1 ± 0.6, -2.0 ± 0.6
CO[C@H](C)[C@](C)(Cl)C/C=C/N → CO[C@H](C)[C@](C)(Cl)CCC=N: 66.8 ± 0.8, -1.9 ± 0.8
CCCC(=O)C#CF → CC/C=C(/O)C#CF: 69.2 ± 0.6, 9.0 ± 0.6
C[C@]12S[Si@H](CC1=O)SN2N → C[C@]12S[Si@H](C=C1O)SN2N: 72.8 ± 0.7, 13.1 ± 0.7
CC(C)=C(N)CNN → CC(C)C(=N)CNN: 72.8 ± 0.6, -1.9 ± 0.6
C/C(=N\NC=O)C(C)O → C/C(O)=C(/C)NNC=O: 72.9 ± 0.6, 9.8 ± 0.6
CC(C)C(=N)C(=O)C(C)(C)O → CC(C)=C(N)C(=O)C(C)(C)O: 74.9 ± 0.8, 3.9 ± 0.8
O=C1CONC/C1=C(/O)Cl → OC1=CONC/C1=C(/O)Cl: 75.1 ± 0.7, 18.7 ± 0.7
CC(=O)O/C=C\CP → C=C(O)O/C=C\CP: 75.7 ± 0.6, 26.5 ± 0.6
CCOC1=C(C)NC(C)N1 → CC[OH+]C1=C(C)NC(C)[N-]1: 77.2 ± 0.7, 72.2 ± 0.7
C/C(Cl)=N\C=N\O → C/C(Cl)=N\CN=O: 77.5 ± 0.5, 19.2 ± 0.5
C[C@H](F)C(N)(N)[C@@H](O)C=O → CC(F)C(N)(N)/C(O)=C\O: 78.3 ± 0.7, 11.4 ± 0.7
C=CC(=N)OCC(=O)F → C=CC(=N)O/C=C(/O)F: 80.8 ± 0.6, 28.0 ± 0.6
CC1=N[NH2+]C([O-])=C1 → C=C1CC(=O)[NH2+][N-]1: 81.9 ± 0.5, 38.0 ± 0.5